Easiest reactions found, calculated (electronic energies, gas phase; reactants and products apart; closed-shell steps only; ±0.6 kcal/mol)

COC(C)(N)N(N)NS
  COC(C)(N)[NH+](N)N[S-]   activation energy 31 kcal/mol, reaction energy 19 kcal/mol
  COC(C)(N)/N=N/S.N   activation energy 48 kcal/mol, reaction energy -11 kcal/mol
  C=C(OC)N(N)NS.N   activation energy 76 kcal/mol, reaction energy 24 kcal/mol
O=C1CSNS1.O=C1PCC1Cl
  O=C1CSN(C(=O)PCCCl)S1   activation energy 62 kcal/mol, reaction energy -28 kcal/mol
  O=C1[C@@H](Cl)CP1O[C@H]1CSNS1   activation energy 62 kcal/mol, reaction energy -15 kcal/mol
CS/C=C(\O)SC
  CS/C([O-])=C/[SH+]C   activation energy 24 kcal/mol, reaction energy 23 kcal/mol
  CS.CSC=C=O   activation energy 51 kcal/mol, reaction energy 20 kcal/mol
  CSC(=O)C(C)S   activation energy 64 kcal/mol, reaction energy -18 kcal/mol
CB(C)O[C@@H](C)[C@@H](C)O
  C/C=C(/C)O.CB(C)O   activation energy 72 kcal/mol, reaction energy 11 kcal/mol
  C=CC(C)O.CB(C)O   activation energy 72 kcal/mol, reaction energy 18 kcal/mol
  C=CC(C)OB(C)C.O   activation energy 73 kcal/mol, reaction energy 17 kcal/mol
  C/C=C(/C)OB(C)C.O   activation energy 76 kcal/mol, reaction energy 12 kcal/mol
  C.CB(C)OC(C)C=O   activation energy 90 kcal/mol, reaction energy 15 kcal/mol
  CC=O.CCOB(C)C   activation energy 96 kcal/mol, reaction energy 18 kcal/mol